Computed reactions, easiest found (electronic energies, gas phase; relative to separate molecules; products apart, ions in contact)

COC(C)SC.O=C=C([S-])C=[OH+]
  CS[C@H](C)OC(=O)C(=S)[C@H](C)O   activation energy 52.8 ± 2.2 kcal/mol, ΔE -46.6 ± 0.8 kcal/mol

---

C=C=C(C#N)C1CCN1
  C#C/C(C#N)=C\CCN   activation energy 43.5 ± 0.6 kcal/mol, ΔE -8.6 ± 0.6 kcal/mol
  C=C/C(C#N)=C\CC=N   activation energy 52.1 ± 2.1 kcal/mol, ΔE -29.0 ± 0.6 kcal/mol
  C#C/C(C#N)=C/NCC   activation energy 71.9 ± 0.6 kcal/mol, ΔE -14.0 ± 0.6 kcal/mol

---

CNC1(CO)OCN1C
  C/N=C(/CO)NC.C=O   activation energy 14.3 ± 0.6 kcal/mol, ΔE 2.5 ± 0.6 kcal/mol

---

C=NC(Br)ON(C)C
  CN(C)O/C=N/CBr   activation energy 21.9 ± 0.6 kcal/mol, ΔE -8.3 ± 0.6 kcal/mol
  C=NC=O.CN(C)Br   activation energy 56.7 ± 2.1 kcal/mol, ΔE -4.7 ± 0.6 kcal/mol
  C=NC.C=NC(O)Br   activation energy 57.5 ± 0.6 kcal/mol, ΔE -16.2 ± 0.6 kcal/mol
  [CH2-]/[NH+]=C(/Br)ON(C)C   activation energy 73.3 ± 0.6 kcal/mol, ΔE 36.1 ± 0.6 kcal/mol

---

C/N=N/CN.O=c1oscc1O
  C/N=[NH+]/CN.O=c1oscc1[O-]   activation energy 19.5 ± 0.8 kcal/mol, ΔE 16.9 ± 0.8 kcal/mol
  CN(/N=C\N)C1(O)OSC=C1O   activation energy 38.2 ± 0.8 kcal/mol, ΔE -7.0 ± 0.8 kcal/mol
  C=NN(CN)C1(O)CSOC1=O   activation energy 38.7 ± 1.1 kcal/mol, ΔE -8.2 ± 0.8 kcal/mol

---

C/C=C(/O)[SiH3].S=c1cnoo1
  C=C[C@](O)([SiH3])[C@]1(S)C=NOO1   activation energy 34.9 ± 0.8 kcal/mol, ΔE -3.1 ± 0.8 kcal/mol